Addition: 6 computed examples (electronic energies, gas phase; relative to separate molecules; closed-shell steps only; machine-learned potential, ±0.8 kcal/mol)

barrier in kcal/mol
CC#CCO[N+](=O)[O-].[SiH4] → C/C=C(/[SiH3])CO[N+](=O)[O-]: 49.9
CBC.CO[N+](=O)[O-] → CO[NH+]([O-])OB(C)C: 25.6
CC(=S)C(C)=S.COC1CP1F → CO[C@]1([C@](C)(S)C(C)=S)CP1F: 63.2
O=c1cccco1.OCC#CCl → O=C1CC(C(Cl)=C=CO)C=CO1: 31.6
O=CPC1CS1.S=C/N=C\Br → O=CPC1(S/C=N\CBr)CS1: 45.6
C=CCCNN.CC(=O)N1CC1 → C=C(OC(C)CCNN)N1CC1: 45.6